Lowest calculated barriers found (electronic energies, gas phase; reactants and products apart; from a machine-learned potential)

CC1=CCBC(=N)C(C)(O)C1
1. CC1=CC[BH-](C#[NH+])C(C)(O)C1; barrier 32.7 ± 0.8 kcal/mol, ΔE = 12.2 ± 0.8 kcal/mol
2. C=C(C)CCBC(=N)C(=C)O; barrier 73.2 ± 0.8 kcal/mol, ΔE = 28.1 ± 0.8 kcal/mol
3. C.CC1=CCBC(=N)C(=O)C1; barrier 97.2 ± 0.8 kcal/mol, ΔE = 13.5 ± 0.8 kcal/mol
CC=C=C(CO)C([SiH3])N(C)C
1. CC=C=C1CO[SiH2]C1N(C)C.[H][H]; barrier 42.8 ± 0.8 kcal/mol, ΔE = -9.0 ± 0.8 kcal/mol
2. C/C=C/C(=C/[SiH3])CO.C=NC; barrier 51.9 ± 0.8 kcal/mol, ΔE = 0.0 ± 0.8 kcal/mol
3. CC=C=C(CO)C([SiH2-])[NH+](C)C; barrier 53.2 ± 0.8 kcal/mol, ΔE = 39.6 ± 0.8 kcal/mol
4. C=C(C#CC)C([SiH3])N(C)C.O; barrier 72.2 ± 0.9 kcal/mol, ΔE = 9.4 ± 0.8 kcal/mol
5. C=O.CC=C=CC([SiH3])N(C)C; barrier 88.8 ± 0.8 kcal/mol, ΔE = 22.3 ± 0.8 kcal/mol
CC/C(=N\O)C(N)=O
1. CC/C(=N\O)C(=N)O; barrier 48.3 ± 0.6 kcal/mol, ΔE = 14.3 ± 0.6 kcal/mol
2. CCC1(NO)OC1=N; barrier 53.2 ± 0.6 kcal/mol, ΔE = 50.0 ± 0.6 kcal/mol
3. CC/C([NH+]=O)=C(/N)[O-]; barrier 57.6 ± 0.6 kcal/mol, ΔE = 12.7 ± 0.6 kcal/mol
4. C.C=C(N=O)C(N)=O; barrier 77.2 ± 0.6 kcal/mol, ΔE = 39.0 ± 0.6 kcal/mol
5. CC/C(N=O)=C(/N)O; barrier 88.0 ± 0.6 kcal/mol, ΔE = 27.4 ± 0.6 kcal/mol
6. CCC(N=O)C(N)=O; barrier 89.0 ± 0.6 kcal/mol, ΔE = 19.7 ± 0.6 kcal/mol
C/N=C(\C)C=O.C=C(CO)CO
1. C=C(CO)COC(O)/C(C)=N/C; barrier 34.0 ± 0.8 kcal/mol, ΔE = -9.4 ± 0.8 kcal/mol
2. C=NC(C)(C=O)C(C)(CO)CO; barrier 34.7 ± 0.8 kcal/mol, ΔE = -18.6 ± 0.8 kcal/mol
3. CC(C=O)N(C)C/C(=C/O)CO; barrier 42.2 ± 0.8 kcal/mol, ΔE = -12.2 ± 0.8 kcal/mol
C=NC1=C(F)NCC1(Cl)OC
1. C=NC1=C(OC)CNC1(F)Cl; barrier 13.3 ± 0.8 kcal/mol, ΔE = -6.6 ± 0.8 kcal/mol
2. CO[C@]1(Cl)CN[C@@]2(F)CN=C21; barrier 49.3 ± 0.8 kcal/mol, ΔE = 20.1 ± 0.8 kcal/mol
3. C=NC1=C(Cl)CNC1F.C=O; barrier 58.2 ± 0.8 kcal/mol, ΔE = 12.4 ± 0.8 kcal/mol
4. C/N=C1\[C@]2(F)CO[C@@]1(Cl)CN2; barrier 75.2 ± 2.2 kcal/mol, ΔE = -0.2 ± 0.8 kcal/mol
5. C/N=C1\C(F)=NCC1(Cl)OC; barrier 87.8 ± 0.8 kcal/mol, ΔE = -6.7 ± 0.8 kcal/mol
6. C=NC1=C=NCC1(Cl)OC.F; barrier 89.2 ± 0.8 kcal/mol, ΔE = 65.5 ± 2.2 kcal/mol
F[C@H](Cl)[C@@H]1C=N1
1. [C-]#[N+]CC(F)Cl; barrier 44.0 ± 0.4 kcal/mol, ΔE = -19.4 ± 0.4 kcal/mol
2. N#CCC(F)Cl; barrier 45.8 ± 2.0 kcal/mol, ΔE = -42.2 ± 0.4 kcal/mol
3. F[C@H]1N=C[C@H]1Cl; barrier 49.2 ± 2.0 kcal/mol, ΔE = -12.4 ± 0.4 kcal/mol
4. F[C@@H]1C=N[C@H]1Cl; barrier 65.7 ± 0.4 kcal/mol, ΔE = -11.6 ± 0.4 kcal/mol